Loss of bromomethane: 4 computed examples (gas phase, no zero-point energy; products apart; closed-shell steps only; ±0.03 eV)

barrier, reaction energy in eV
C/C=C1/C/C1=C(\O)CBr → C/C=C1/CC1=C=O.CBr: 4.11, 0.79
O=C(CBr)NCC(F)(F)F → CBr.O=C=NCC(F)(F)F: 3.78, 0.84
O=C(CBr)NCC(F)F → CBr.O=C=NCC(F)F: 3.83, 0.84
CNC(=O)CBr → CBr.CN=C=O: 3.73, 0.78